Calculated reactions, lowest barriers found (electronic energies, gas phase; relative to separate molecules; products apart, ions in contact)

reaction, reaction energy, barrier (kJ/mol)
CN(O)C(=N)F.CN1C2CN1C2>>C=[N+]1CCN1C.CN([O-])C(=N)F,8 ± 4,134 ± 4
CC1CC=NP1>>CC1CC=[NH+][P-]1,69 ± 2,228 ± 2
CC1CC=NP1>>C[C@@H]1C[C@H]1N=P,129 ± 2,274 ± 9
CC1CC=NP1>>C=CC/C=N\P,108 ± 2,284 ± 2
CC1CC=NP1>>[C-]#[N+]PC(C)C,53 ± 2,325 ± 2
CC1CC=NP1>>C.C1=NP=CC1,57 ± 2,362 ± 9
CC1CC=NP1>>CC1CCN=P1,9 ± 2,367 ± 9
C=C1OC(S)(Cl)CN1O>>CC(=O)N(O)CC(=S)Cl,-86 ± 3,120 ± 3
C=C1OC(S)(Cl)CN1O>>C=C1OC(=S)CN1O.Cl,15 ± 3,143 ± 3
C=C1OC(S)(Cl)CN1O>>C=C1OC(S)=CN1O.Cl,68 ± 3,170 ± 3
C=C1OC(S)(Cl)CN1O>>C=C(O)N(O)CC(=S)Cl,26 ± 3,181 ± 3
C=C1OC(S)(Cl)CN1O>>C=C1OC(S)(Cl)C[NH+]1[O-],108 ± 3,217 ± 3
C=C1OC(S)(Cl)CN1O>>C=C(N=O)OC(C)(S)Cl,71 ± 3,456 ± 3
CC1=C2C(=S)C(=O)OC12F>>CC1=C(F)C1=C=S.O=C=O,-3 ± 3,120 ± 3
CC1=C2C(=S)C(=O)OC12F>>C=C1C2=C(S)C(=O)OC12F,27 ± 3,134 ± 3
CC1=C2C(=S)C(=O)OC12F>>CC1=C(C(=O)F)C(=C=O)S1,-195 ± 3,226 ± 3
CC1=C2C(=S)C(=O)OC12F>>CC1(F)C2=C1C(=S)C(=O)O2,52 ± 3,252 ± 3